Calculated reactions (electronic energies, gas phase; reactants and products apart; closed-shell steps only; machine-learned potential)

reactant: C1=[N:3]CC[CH:2]=N1.CC(=O)[SiH2:1]N
product: CC(=O)[SiH:1](N)[N:3]1C=N[CH2:2]CC1
bonds: broken Si1-H4; formed Si1-N3, H4-C2
reaction energy: -50 ± 1 kcal/mol
barrier: 25 ± 1 kcal/mol

reactant: C1=[N:4]CC[CH:3]=N1.C[C:1]([SiH2]N)=[O:2]
product: C[C@@:1]1([SiH2]N)[O:2][C@H:3]2CC[N:4]1C=N2
bonds: formed C1-N4, O2-C3
reaction energy: -9 ± 1 kcal/mol
barrier: 25 ± 1 kcal/mol

reactant: C1=[N:3]CC[CH:2]=N1.CC(=O)[SiH2:1]N
product: CC(=O)[Si@@H:1](N)[C@H:2]1CC[NH:3]C=N1
bonds: broken Si1-H4; formed Si1-C2, H4-N3
reaction energy: -32 ± 1 kcal/mol
barrier: 36 ± 1 kcal/mol

reactant: C1=[N:3]CC[CH:2]=N1.CC(=O)[SiH2:1]N
product: CC(=O)[Si@H:1](N)[C@H:2]1CC[NH:3]C=N1
bonds: broken Si1-H4; formed Si1-C2, H4-N3
reaction energy: -33 ± 1 kcal/mol
barrier: 40 ± 1 kcal/mol

reactant: C1=[N:4]CC[CH:3]=N1.C[C:1]([SiH2]N)=[O:2]
product: C[C@@:1]1([SiH2]N)[O:2][N:4]2C=N[C@H:3]1CC2
bonds: formed C1-C3, O2-N4
reaction energy: 18 ± 1 kcal/mol
barrier: 41 ± 1 kcal/mol

* * *

reactant: O=C1C(OBr)=[N:3][O:2][CH2:1]1
product: O=C(C(OBr)=[NH:3])[CH:1]=[O:2]
bonds: broken C1-H4, O2-N3; formed N3-H4
reaction energy: -26 ± 1 kcal/mol
barrier: 55 ± 2 kcal/mol

reactant: BrOC1=N[O:3][CH2:2]C1=[O:1]
product: BrO/C(N=[O:3])=C1\[O:1][CH2:2]1
bonds: broken C2-O3; formed O1-C2
reaction energy: 56 ± 1 kcal/mol
barrier: 70 ± 1 kcal/mol

reactant: BrOC1=NO[CH2:2]C1=[O:1]
product: BrOc1no[cH:2]c1[OH:1]
bonds: broken C2-H3; formed O1-H3
reaction energy: -5 ± 1 kcal/mol
barrier: 71 ± 1 kcal/mol

* * *

reactant: C[C@@]1(CCS)[CH2:1][C@H:2]2[S:3][C@@:4]12C#N
product: CC1(CCS)[CH2:1][S:3][CH:2]=[C:4]1C#N
bonds: broken C1-C2, S3-C4; formed C1-S3
reaction energy: -25 ± 1 kcal/mol
barrier: 63 ± 2 kcal/mol

reactant: C[C@]1(CC[SH:1])C[C@@H]2S[C@@]21C#[N:2]
product: C[C@@]12CC[S:1][NH:2][C][C@@]13S[C@H]3C2
bonds: broken S1-H3; formed S1-N2, N2-H3
reaction energy: 42 ± 1 kcal/mol
barrier: 65 ± 1 kcal/mol

reactant: C[C@@:1]1([CH2:2]CS)C[C@H]2S[C@:3]21C#[N:4]
product: C/[C:1](CC1S[C:3]1=C=[NH:4])=[CH:2]/CS
bonds: broken C1-C3, C2-H5; formed N4-H5
reaction energy: 30 ± 1 kcal/mol
barrier: 65 ± 1 kcal/mol

reactant: C[C@@]1(CCS)C[C@H:1]2[S:2][C@@:3]12[C:4]#N
product: C[C@@]1(CCS)C[C@H:1]([C:4]#N)[C:3]1=[S:2]
bonds: broken C1-S2, C3-C4; formed C1-C4
reaction energy: -3 ± 1 kcal/mol
barrier: 68 ± 2 kcal/mol

reactant: C[C@@]1([CH2:1][CH2:2][SH:3])C[C@H]2S[C@]21C#N
product: CC1([CH3:1])C[C@H]2S[C@]21C#N.[CH2:2]=[S:3]
bonds: broken C1-C2, S3-H4; formed C1-H4
reaction energy: 25 ± 1 kcal/mol
barrier: 84 ± 1 kcal/mol

* * *

reactant: CCN(CNO)[NH:1][CH2:2][Cl:3]
product: CCN(CNO)[N:1]=[CH2:2].[ClH:3]
bonds: broken N1-H4, C2-Cl3; formed Cl3-H4
reaction energy: 13 ± 1 kcal/mol
barrier: 29 ± 1 kcal/mol

reactant: CC[N:1](NCCl)[CH2:2][NH:3]O
product: CC[NH:1]NCCl.O[N:3]=[CH2:2]
bonds: broken N1-C2, N3-H4; formed N1-H4
reaction energy: 8 ± 1 kcal/mol
barrier: 60 ± 1 kcal/mol

reactant: CC[N:1](CNO)N[CH2:2]Cl
product: CC[NH+:1](CNO)N[CH-:2]Cl
bonds: broken C2-H3; formed N1-H3
reaction energy: 53 ± 1 kcal/mol
barrier: 62 ± 1 kcal/mol

reactant: CCN(NCCl)[CH2:1][NH:2][OH:3]
product: CCN(NCCl)[CH:1]=[NH:2].[OH2:3]
bonds: broken C1-H4, N2-O3; formed O3-H4
reaction energy: -36 ± 1 kcal/mol
barrier: 65 ± 1 kcal/mol

reactant: CCN(NCCl)[CH2:1][NH:2][OH:3]
product: CCN(NCCl)[CH3:1].[NH:2]=[O:3]
bonds: broken C1-N2, O3-H4; formed C1-H4
reaction energy: 32 ± 2 kcal/mol
barrier: 98 ± 1 kcal/mol